Isomers by computed energy, kcal/mol (gas phase, electronic energies; best shapes found; from a machine-learned potential, ±0.8 kcal/mol)

| isomer | energy |
|---|---|
| C/C(=N\O)SCC=S | 0.0 |
| C=C1SCCSN1O | 11.3 |
| C=CSN(O)C(C)=S | 15.8 |

| isomer | energy |
|---|---|
| CCNC(=O)NOC(F)(F)F | 0.0 |
| CCN/C(O)=N\OC(F)(F)F | 8.9 |
| CC/N=C(/O)NOC(F)(F)F | 19.9 |
| CC[NH2+]/C([O-])=N/OC(F)(F)F | 24.4 |

| isomer | energy |
|---|---|
| CSNC(=O)Nc1ccccc1 | 0.0 |
| CS/N=C(/O)Nc1ccccc1 | 15.9 |
| CSNC(=O)/N=C1/C=CC=CC1 | 30.9 |

| isomer | energy |
|---|---|
| NCNC(=O)NC(F)F | 0.0 |
| NCN/C(O)=N\C(F)F | 14.7 |
| NC/N=C(/O)NC(F)F | 19.8 |
| NC[NH2+]/C([O-])=N/C(F)F | 27.1 |

| isomer | energy |
|---|---|
| C=C=C(F)P(N)C=C | 0.0 |
| C=C=C(F)P1NC1C | 9.9 |
| N/P=C\CCC#CF | 13.6 |

| isomer | energy |
|---|---|
| CONC(=O)Nc1ccncc1 | 0.0 |
| CON/C(O)=N\c1ccncc1 | 12.7 |
| CO[NH2+]/C([O-])=N/c1ccncc1 | 26.8 |
| CONC(=O)/N=C1\C=CN=CC1 | 29.3 |